Loss of water, calculated barrier and reaction energy (gas phase, electronic energies; products apart; closed-shell steps only; machine-learned potential)

barrier, reaction energy in eV
- CC(N)C(O)O → CC(N)C=O.O: 1.62 ± 0.02, 0.63 ± 0.02
- C=C(CNO)[C@H](C)[C@](C)(O)S → C=C(CNO)C(C)C(C)=S.O: 1.73 ± 0.03, 0.37 ± 0.03
- NC#CS[C@H](O)[C@@H](O)S → NC#CSC(O)C=S.O: 1.76 ± 0.03, 0.54 ± 0.03
- C/C=C(\C=C/N)OC(N)(O)S → C/C=C(\C=C/N)OC(N)=S.O: 1.81 ± 0.03, -0.07 ± 0.03
- CCC/C(CO)=C(/C)N → C=C(N)C(=C)CCC.O: 2.47 ± 0.03, 0.42 ± 0.03
- CC[C@H](O)[C@@H](F)N=O → CC/C=C(/F)N=O.O: 2.69 ± 0.02, 0.49 ± 0.02
- COC/C(C)=N\C(C)O → C/C=N/C(C)=C/OC.O: 2.72 ± 0.03, 0.50 ± 0.03
- C[C@H](F)[C@@]1(O)N[C@H]1C → C[C@H](F)C1=N[C@H]1C.O: 2.83 ± 0.02, 1.06 ± 0.02
- CN1C[C@]12C[C@H]2[C@H](N)O → CN1CC12C/C2=C\N.O: 2.83 ± 0.03, 1.04 ± 0.03
- C[C@H](Cl)N[C@@H](N)[C@H](C)O → C=C[C@H](N)N[C@H](C)Cl.O: 3.09 ± 0.03, 0.98 ± 0.03
- CO/C(CCN)=C(\O)NS → COC(=C=NS)CCN.O: 3.09 ± 0.03, 1.06 ± 0.03
- C=N[C@H](C)[C@H](O)[C@@H](C)N → C=N/C(C)=C/C(C)N.O: 3.18 ± 0.03, 0.51 ± 0.03
- COC(C)(F)CCCO → C=CCC(C)(F)OC.O: 3.20 ± 0.03, 0.57 ± 0.03
- C[C@H]1C(=O)N(O)[C@@H]1Cl → CC1C(=O)N=C1Cl.O: 3.30 ± 0.02, -0.61 ± 0.02
- C[SiH2]CC(C)CO → CC1CC[SiH2]C1.O: 4.28 ± 0.09, -0.09 ± 0.02